Computed reactions, easiest found (gas phase, electronic energies; reactants and products apart; closed-shell steps only; ±0.7 kcal/mol)

Reactions of N/C(=C/O)CO.O=C1CNO1
- N[C@@](C=O)(CO)[C@@]1(O)CNO1: Ea = 23.9 kcal/mol, reaction energy -11.3 kcal/mol  (addition)
- N[C@@](C=O)(CO)[C@]1(O)CNO1: Ea = 23.9 kcal/mol, reaction energy -9.8 kcal/mol  (addition)
Reactions of CCC/C(O)=C/C(N)CC
- CCCC(=O)CC(N)CC: Ea = 66.7 kcal/mol, reaction energy -6.6 kcal/mol  ([1,3] hydrogen shift)
- CCC.CCC(N)C=C=O: Ea = 96.6 kcal/mol, reaction energy 22.9 kcal/mol
- CC.CCC/C(O)=C/C=N: Ea = 107.8 kcal/mol, reaction energy 9.2 kcal/mol  (loss of ethane)